Computed reactions and barriers (electronic energies, gas phase; reactants and products apart)

C=C(F)NC[OH:1].CCO[C:2](Br)=[NH:3]>>C=C(F)NC[O:1][C:2](Br)(OCC)[NH2:3]
broken O1–H4; formed O1–C2, H4–N3
ΔE -50 ± 4 kJ/mol; barrier 173 ± 4 kJ/mol

C[CH2:3][O:4]C(Br)=[NH:5].OC[NH:2]C(F)=[CH2:1]>>BrC(=[O:4])[NH2:5].C[CH2:3][CH2:1]/C(F)=[N:2]/CO
broken N2–H6, C3–O4; formed C1–C3, H6–N5
ΔE -135 ± 4 kJ/mol; barrier 268 ± 4 kJ/mol

CCO[C:3](Br)=[NH:4].OC[NH:2]C(F)=[CH2:1]>>CCO[CH:3](Br)[NH:4][CH2:1]/C(F)=[N:2]\CO
broken N2–H5; formed C1–N4, H5–C3
ΔE -32 ± 4 kJ/mol; barrier 274 ± 4 kJ/mol

* * *

CC(C(N(C)CCN)=[CH2:2])=[CH2:1]>>CC1=C(N(C)CCN)[CH2:2][CH2:1]1
formed C1–C2
ΔE +28 ± 3 kJ/mol; barrier 183 ± 3 kJ/mol

C=C(C)[C:1](N(C)CC[NH2:3])=[CH2:2]>>C=C(C)[CH:1]1N(C)CC[NH:3][CH2:2]1
broken N3–H4; formed C1–H4, C2–N3
ΔE -38 ± 3 kJ/mol; barrier 289 ± 3 kJ/mol

C=C(C)C(=C)N(C)[CH2:1][CH2:2][NH2:3]>>C=C(C)C(=C)N(C)[CH:1]=[CH2:2].[NH3:3]
broken C1–H4, C2–N3; formed N3–H4
ΔE +42 ± 3 kJ/mol; barrier 304 ± 3 kJ/mol

C=C(N(C)CCN)[C:2](=[CH2:1])[CH3:3]>>C=C(N(C)CCN)[C:2]#[CH:1].[CH4:3]
broken C1–H4, C2–C3; formed C3–H4
ΔE +148 ± 3 kJ/mol; barrier 507 ± 3 kJ/mol

* * *

BrC1([OH:3])CC=N1.O=N[C:1](CO)=[O:2]>>O=N[C@@:1](CO)([OH:2])[O:3][C@]1(Br)CC=N1
broken O3–H4; formed C1–O3, O2–H4
ΔE -54 ± 9 kJ/mol; barrier 168 ± 9 kJ/mol

OC1(Br)N=C[CH2:3]1.OCC(N=[O:1])=[O:2]>>OC/C(=N/[O:1][C@@H:3]1C=N[C@@]1(O)Br)[OH:2]
broken C3–H4; formed O1–C3, O2–H4
ΔE -137 ± 9 kJ/mol; barrier 189 ± 9 kJ/mol

BrC1([OH:3])CC=N1.O=N[C:1](=O)[CH2:2]O>>O=N[C:1](=O)[O:3]C1(Br)CC=N1.O[CH3:2]
broken C1–C2, O3–H4; formed C1–O3, C2–H4
ΔE +16 ± 9 kJ/mol; barrier 308 ± 9 kJ/mol

* * *

C=C[C:1]1(Br)C=C[CH2:2]1>>C=C/[C:1](Br)=C\C=[CH2:2]
broken C1–C2
ΔE -51 ± 2 kJ/mol; barrier 129 ± 2 kJ/mol

C=C[C:1]1([Br:2])C=C[CH2:3]1>>C=C[C:1]1=[CH:3]C=C1.[BrH:2]
broken C1–Br2, C3–H4; formed Br2–H4
ΔE +204 ± 2 kJ/mol; barrier 237 ± 2 kJ/mol

BrC1([CH:2]=[CH2:1])[CH:3]=C[CH2:4]1>>Br[C@]12[C@@H:2]([CH3:1])[C@H:3]1C=[CH:4]2
broken C4–H5; formed C1–H5, C2–C3
ΔE +80 ± 2 kJ/mol; barrier 271 ± 2 kJ/mol

BrC1([CH:2]=[CH2:1])C[CH:4]=[CH:3]1>>Br[C@]12C[C@@H:4]3[CH2:1][C@H:2]1[C@H:3]23
formed C1–C4, C2–C3
ΔE +55 ± 2 kJ/mol; barrier 278 ± 2 kJ/mol

BrC1([CH:2]=[CH2:1])[CH:3]=C[CH2:4]1>>Br[C@]12[CH2:2][CH2:1][C@H:3]1C=[CH:4]2
broken C4–H5; formed C1–C3, C2–H5
ΔE +17 ± 2 kJ/mol; barrier 304 ± 2 kJ/mol